Calculated relative energies of isomers, kJ/mol (electronic energies, gas phase; best shapes found)

| isomer | energy |
|---|---|
| CC1=NSC(C)C1 | 0 |
| CC1=NSCCC1 | 12 ± 2 |
| C=CC/C(C)=N\S | 103 ± 2 |
| C[C@@H]1C[C@]1(C)N=S | 186 ± 9 |
| C=C1CC(C)[SH]=N1 | 194 ± 2 |

---

| isomer | energy |
|---|---|
| C=C1N=CCCC1Cl | 0 |
| ClCC1=NC=CCC1 | 1 ± 2 |
| ClCC1=NCCC=C1 | 4 ± 2 |
| ClCC1=CCCC=N1 | 7 ± 2 |
| Cl/C=C1/CCCC=N1 | 10 ± 2 |
| ClCC1=NC[C@@H]2C[C@H]12 | 39 ± 2 |
| ClCC1=N[C@@H]2C[C@@H]2C1 | 41 ± 2 |
| C=C/N=C(\C=C)CCl | 95 ± 2 |